Computed activation energies (gas phase, no zero-point energy)

# O=C(/C=C(\O)S)C[N+](=O)[O-]
  O=C(S)/C=C(\O)C[N+](=O)[O-]   activation energy 0.09 ± 0.03 eV  ([1,5] hydrogen shift)
  C=[N+]([O-])OC(=O)/C=C(\O)S   activation energy 2.50 ± 0.03 eV  ([1,3] shift of a group)
  O=C(/C=C(\O)S)/C=[N+](\[O-])O   activation energy 2.66 ± 0.03 eV  ([1,3] hydrogen shift)
  O=NOCC(=O)/C=C(\O)S   activation energy 2.95 ± 0.03 eV  ([1,2] shift of a group)
  C=[N+]([O-])O.O=C=C=C(O)S   activation energy 3.02 ± 0.03 eV
  O=C(/C=[N+](/[O-])O)/C=C(\O)S   activation energy 3.12 ± 0.03 eV  ([1,3] hydrogen shift)

# CS(=O)(=O)CC(=O)/C=C\O
  CS(=O)(=O)C/C(O)=C/C=O   activation energy 0.19 ± 0.03 eV  ([1,5] hydrogen shift)
  CS(=O)(O)=CC(=O)/C=C\O   activation energy 2.52 ± 0.03 eV  ([1,3] hydrogen shift)
  CS(=O)(=O)/C=C(O)/C=C\O   activation energy 2.74 ± 0.03 eV  ([1,3] hydrogen shift)
  C=S1(=O)CC(O)(/C=C\O)O1   activation energy 2.97 ± 0.03 eV

# NCC(=O)/C=C(\O)C=O
  NC/C(O)=C/C(=O)C=O   activation energy 0.33 ± 0.03 eV  ([1,5] hydrogen shift)
  NCC(=O)CC(=O)C=O   activation energy 1.42 ± 0.03 eV
  NCC(=O)[C@@H]1C(=O)[C@@H]1O   activation energy 1.97 ± 0.03 eV
  NCC(=O)/C=C1\OC1O   activation energy 2.44 ± 0.03 eV
  CN.O=C=CC(=O)C=O   activation energy 3.06 ± 0.03 eV  (loss of methylamine)
  [NH2+]=CC(=O)C/C(O)=C\[O-]   activation energy 3.45 ± 0.03 eV  ([1,3] hydrogen shift)

# CC(C)(C)CC(=O)/C=C(/O)C1CO1
  CC(C)(C)CC1=CC(=O)C(O)CO1   activation energy 1.36 ± 0.02 eV
  CC(=O)/C(O)=C\C(=O)CC(C)(C)C   activation energy 2.56 ± 0.09 eV
  CC(C)(C)CC1=CC(O)=COCO1   activation energy 2.61 ± 0.02 eV  ([1,5] shift of a group)

# O=C(/C=C\O)CCCl
  O=C/C=C(\O)CCCl   activation energy 0.18 ± 0.02 eV  ([1,5] hydrogen shift)
  OC1C=C(CCCl)O1   activation energy 2.45 ± 0.02 eV  (ring closure (ring of 4))
  CCCl.O=C=CC=O   activation energy 2.86 ± 0.03 eV
  O=CCC(=O)CCCl   activation energy 3.00 ± 0.02 eV  ([1,3] hydrogen shift)
  C=CC(=O)/C=C\O.Cl   activation energy 3.04 ± 0.02 eV  (loss of hydrogen chloride)
  OC=C=C(O)CCCl   activation energy 3.41 ± 0.02 eV  ([1,3] hydrogen shift)

# COC/C(O)=C/C(C)=O
  COCC(=O)/C=C(/C)O   activation energy 0.15 ± 0.02 eV  ([1,5] hydrogen shift)

# N/C(O)=C\C(=O)Cc1ccc(F)cc1
  N=C(O)/C=C(\O)Cc1ccc(F)cc1   activation energy 0.39 ± 0.04 eV  ([1,5] hydrogen shift)
  NC(=O)CC(=O)Cc1ccc(F)cc1   activation energy 2.00 ± 0.04 eV  ([1,3] hydrogen shift)
  N/C(O)=C1\C(=O)CC2=CC1C(F)=CC2   activation energy 4.73 ± 0.04 eV

# C/C(O)=C/C(=O)CCCO
  CC(=O)/C=C(\O)CCCO   activation energy 0.22 ± 0.02 eV  ([1,5] hydrogen shift)
  C/C(O)=C/C(O)=C/CCO   activation energy 3.18 ± 0.02 eV  ([1,3] hydrogen shift)
  CC(O)=C=C(O)CCCO   activation energy 3.45 ± 0.02 eV  ([1,3] hydrogen shift)
  C.O=C=CC(=O)CCCO   activation energy 4.36 ± 0.02 eV  (loss of methane)
  C=O.CCC(=O)/C=C(/C)O   activation energy 4.59 ± 0.02 eV  (loss of formaldehyde)